Calculated start, saddle point and product (gas phase, electronic energies; ±0.7 kcal/mol)

SC1=NCNC1 → C=NCC(=N)S

Start (Å)
S -1.93 1.80 0.35
C -0.73 0.54 0.16
N -0.81 -0.63 0.64
C 0.39 -1.35 0.18
N 1.35 -0.36 -0.33
C 0.51 0.79 -0.67
H -2.79 1.04 1.03
H 0.08 -2.03 -0.62
H 0.82 -1.93 0.99
H 1.95 -0.09 0.44
H 1.01 1.74 -0.45
H 0.25 0.79 -1.73

Saddle point (Å), 70.5 kcal/mol above the start
S -1.90 2.05 0.41
C -1.01 0.42 0.61
N -1.33 -0.60 1.17
C 1.23 -1.47 -0.89
N 1.08 -0.56 -0.00
C 0.41 0.68 -0.15
H -2.95 1.62 1.13
H 1.11 -1.22 -1.93
H 1.48 -2.47 -0.57
H 1.05 -0.88 0.97
H 0.28 0.93 -1.20
H 0.95 1.47 0.38

Product (Å), +12.3 kcal/mol from the start
S -1.95 1.84 0.34
C -0.91 0.44 0.63
N -1.28 -0.49 1.41
C 1.61 -1.19 -1.07
N 1.13 -0.72 -0.01
C 0.40 0.53 -0.12
H -2.90 1.43 1.19
H 1.50 -0.71 -2.05
H 2.17 -2.12 -1.03
H -0.54 -1.19 1.44
H 0.20 0.82 -1.16
H 0.99 1.32 0.34

Changing bonds at start, saddle and product (Å; atoms numbered as listed): N3–C4 1.47, 3.40, 3.87; N5–H10 1.01, 1.02, 2.26; N3–H10 2.82, 2.40, 1.02


C=C(N)N(Cl)C(=O)OC(C)=O → CC(=O)OC(=O)/N=C(\N)CCl ([1,3] shift of a group)

Start (Å)
C -1.58 -2.09 0.46
C -0.39 -1.52 0.26
N 0.26 -1.36 -0.96
N 0.32 -0.98 1.37
Cl 1.09 -2.08 2.40
C 0.59 0.35 1.58
O 1.24 0.81 2.47
O -0.09 1.12 0.65
C 0.70 1.58 -0.38
C -0.09 2.49 -1.26
O 1.84 1.26 -0.51
H -2.11 -2.56 -0.36
H -2.02 -2.08 1.44
H 1.27 -1.34 -0.89
H -0.07 -1.97 -1.69
H -0.92 1.94 -1.69
H 0.55 2.87 -2.05
H -0.50 3.31 -0.68

Saddle point (Å), 36.0 kcal/mol above the start
C -1.26 -2.73 0.54
C -0.42 -1.59 0.36
N 0.28 -1.47 -0.79
N -0.36 -0.75 1.37
Cl 0.81 -2.87 2.79
C 0.42 0.38 1.29
O 1.40 0.64 1.92
O -0.19 1.36 0.47
C 0.53 1.79 -0.59
C -0.05 3.05 -1.16
O 1.47 1.19 -1.03
H -1.31 -3.51 -0.21
H -1.84 -2.80 1.44
H 0.96 -0.74 -0.91
H 0.28 -2.23 -1.44
H -1.07 2.84 -1.51
H 0.56 3.39 -1.99
H -0.12 3.81 -0.39

Product (Å), -45.5 kcal/mol from the start
C -0.36 -2.81 0.24
C 0.52 -1.63 0.55
N 1.78 -1.83 0.88
N -0.11 -0.48 0.43
Cl 0.43 -4.39 0.42
C 0.61 0.65 0.65
O 1.75 0.79 1.05
O -0.16 1.79 0.43
C -0.44 2.05 -0.88
C -1.45 3.15 -0.98
O 0.08 1.47 -1.78
H -0.70 -2.72 -0.78
H -1.22 -2.78 0.90
H 2.34 -1.01 1.09
H 2.15 -2.76 0.91
H -2.40 2.79 -0.59
H -1.57 3.45 -2.02
H -1.14 4.00 -0.37

Changing bonds at start, saddle and product (Å; atoms numbered as listed): N4–Cl5 1.70, 2.80, 3.94; C1–Cl5 3.31, 3.06, 1.77


C=C1PS[C@H]2[C@@H](O)N12 → CC1=NC(C=O)SP1

Start (Å)
C 1.57 1.31 -0.63
C 0.81 0.60 0.21
P -0.05 1.36 1.63
S -1.73 0.10 1.29
C -0.73 -1.22 0.58
C -0.52 -1.18 -0.90
O -1.15 -0.26 -1.68
N 0.56 -0.78 0.04
H 1.73 2.37 -0.46
H 2.05 0.84 -1.48
H 0.55 0.56 2.63
H -0.73 -2.15 1.14
H -0.31 -2.08 -1.45
H -1.60 0.37 -1.10

Saddle point (Å), 26.8 kcal/mol above the start
C 1.20 1.16 -0.78
C 0.73 0.48 0.35
P -0.28 1.36 1.64
S -1.75 -0.14 1.56
C -0.75 -1.29 0.58
C -0.70 -1.10 -0.92
O -0.99 -0.00 -1.51
N 0.59 -0.85 0.28
H 1.33 2.23 -0.73
H 1.85 0.61 -1.45
H 0.50 0.88 2.72
H -0.82 -2.32 0.92
H -0.42 -1.97 -1.51
H -0.01 0.80 -1.33

Product (Å), -25.9 kcal/mol from the start
C 2.01 1.22 -0.30
C 0.70 0.62 0.08
P -0.40 1.54 1.28
S -2.01 0.29 0.84
C -0.94 -1.01 0.09
C -1.70 -1.69 -1.03
O -2.90 -1.76 -1.07
N 0.32 -0.50 -0.37
H 2.57 1.50 0.60
H 2.59 0.52 -0.88
H 0.17 0.89 2.41
H -0.73 -1.78 0.84
H -1.06 -2.15 -1.80
H 1.85 2.13 -0.87

Bond lengths, start to saddle to product (Å; atoms in order): C6–N8 1.49, 1.78, 2.44; O7–H14 0.97, 1.28, 6.14; C1–H14 3.35, 1.37, 1.09